Lowest calculated barriers found (electronic energies, gas phase; products apart, ions in contact; closed-shell steps only; machine-learned potential)

{"reactant": "C=CC(O)(S)CC", "reactions_kj_mol": [{"product": "C=CC(=O)CC.S", "barrier": 175, "reaction_energy": 29, "error": 2, "type": "loss of hydrogen sulfide"}, {"product": "C=CC(=S)CC.O", "barrier": 175, "reaction_energy": 35, "error": 2, "type": "loss of water"}, {"product": "C/C=C(\\O)S.C=C", "barrier": 255, "reaction_energy": 101, "error": 2, "type": "loss of ethylene"}, {"product": "C=C=C(O)CC.S", "barrier": 278, "reaction_energy": 137, "error": 9, "type": "loss of hydrogen sulfide"}, {"product": "C=C/C(S)=C/C.O", "barrier": 301, "reaction_energy": 42, "error": 2, "type": "loss of water"}, {"product": "C=CC(O)=S.CC", "barrier": 335, "reaction_energy": 25, "error": 2, "type": "loss of ethane"}]}

{"reactant": "C=COC(CC)OCCC", "reactions_kj_mol": [{"product": "C/C=C\\OCCC.CC=O", "barrier": 190, "reaction_energy": 43, "error": 2, "type": "loss of acetaldehyde"}, {"product": "C/C=C/OCCC.CC=O", "barrier": 192, "reaction_energy": 39, "error": 2, "type": "loss of acetaldehyde"}, {"product": "C=CO/C=C/C.CCCO", "barrier": 303, "reaction_energy": 94, "error": 2}, {"product": "C=COC(=O)CC.CCC", "barrier": 378, "reaction_energy": -51, "error": 9}]}

{"reactant": "CC[C@@H](C)OC(=O)[C@@H](C)O", "reactions_kj_mol": [{"product": "C=CCC.CC(O)C(=O)O", "barrier": 215, "reaction_energy": 82, "error": 2}, {"product": "C/C=C/C.CC(O)C(=O)O", "barrier": 220, "reaction_energy": 71, "error": 2}, {"product": "C=CC(=O)OC(C)CC.O", "barrier": 304, "reaction_energy": 61, "error": 2, "type": "loss of water"}, {"product": "CC(O)=C=O.CCC(C)O", "barrier": 347, "reaction_energy": 219, "error": 2}]}

{"reactant": "C/C=C(\\F)CCO", "reactions_kj_mol": [{"product": "C=C(F)CC.C=O", "barrier": 193, "reaction_energy": 86, "error": 2, "type": "loss of formaldehyde"}, {"product": "C=C/C(F)=C/C.O", "barrier": 283, "reaction_energy": 41, "error": 2, "type": "loss of water"}, {"product": "CCC1(F)CCO1", "barrier": 293, "reaction_energy": 0, "error": 2}, {"product": "C[C@@H]1OCC[C@H]1F", "barrier": 352, "reaction_energy": -35, "error": 2}, {"product": "C/C=C(/C)F.C=O", "barrier": 398, "reaction_energy": 78, "error": 2, "type": "loss of formaldehyde"}]}

{"reactant": "CB1CCNC1=O", "reactions_kj_mol": [{"product": "CB1CCN=C1O", "barrier": 195, "reaction_energy": 26, "error": 2, "type": "[1,3] hydrogen shift"}, {"product": "C=[B-]1CCNC1=[OH+]", "barrier": 205, "reaction_energy": 99, "error": 2, "type": "[1,4] hydrogen shift"}, {"product": "C=C.CB1OC1=N", "barrier": 356, "reaction_energy": 162, "error": 2, "type": "loss of ethylene"}]}

{"reactant": "CC(C)=NCCOCN", "reactions_kj_mol": [{"product": "CC1(C)NCCOCN1", "barrier": 223, "reaction_energy": -21, "error": 3}, {"product": "C=N.CC(C)=NCCO", "barrier": 249, "reaction_energy": 70, "error": 3}]}

{"reactant": "C[C@@H](S)N(C)C[C@](C)(F)Br", "reactions_kj_mol": [{"product": "CC([S-])[NH+](C)CC(C)(F)Br", "barrier": 124, "reaction_energy": 75, "error": 3, "type": "[1,3] hydrogen shift"}, {"product": "CC(S)[N+]1(C)CC1(C)F.[Br-]", "barrier": 175, "reaction_energy": 159, "error": 3, "type": "loss of bromide"}, {"product": "Br.C/C(F)=C/N(C)C(C)S", "barrier": 209, "reaction_energy": 80, "error": 3, "type": "loss of hydrogen bromide"}, {"product": "C/C(Br)=C\\N(C)C(C)S.F", "barrier": 271, "reaction_energy": 52, "error": 3, "type": "loss of hydrogen fluoride"}, {"product": "C=NC(C)S.CC(C)(F)Br", "barrier": 329, "reaction_energy": 48, "error": 9}, {"product": "C.CN(C=S)CC(C)(F)Br", "barrier": 341, "reaction_energy": 5, "error": 3, "type": "loss of methane"}]}

{"reactant": "CC(=S)C(F)/C(O)=C\\N(C)C", "reactions_kj_mol": [{"product": "CN(C)[C@@H]1C(=O)[C@H](F)[C@@]1(C)S", "barrier": 133, "reaction_energy": -16, "error": 3}, {"product": "C[C@@H]1S[C@H](N(C)C)C(O)=C1F", "barrier": 197, "reaction_energy": -82, "error": 3}, {"product": "CC(=S)C(F)C(=O)CN(C)C", "barrier": 260, "reaction_energy": -33, "error": 3, "type": "[1,3] hydrogen shift"}]}

{"reactant": "COCN(O)C1(C)CS1", "reactions_kj_mol": [{"product": "COCN(O)C(C)C=S", "barrier": 187, "reaction_energy": 18, "error": 3}, {"product": "COC/N=C(\\C)CSO", "barrier": 234, "reaction_energy": -101, "error": 9}, {"product": "COCN(O)/C(C)=C\\S", "barrier": 253, "reaction_energy": 11, "error": 9}, {"product": "CO/C=N/C1(C)CS1.O", "barrier": 256, "reaction_energy": -155, "error": 3, "type": "loss of water"}, {"product": "COC[NH+](O)C1(C)[CH-]S1", "barrier": 288, "reaction_energy": 270, "error": 3, "type": "[1,3] hydrogen shift"}, {"product": "C=C1CS1.COCNO", "barrier": 314, "reaction_energy": 130, "error": 3}]}

{"reactant": "CC1=C(CP(C)#[N+][O-])N1", "reactions_kj_mol": [{"product": "CP1CC2=NC2(C)N1O", "barrier": 39, "reaction_energy": -159, "error": 9}]}

{"reactant": "CC1=NC(C)CC1=O", "reactions_kj_mol": [{"product": "C=C/N=C(/C)C(=C)O", "barrier": 311, "reaction_energy": 143, "error": 3}, {"product": "CC1=NC(C)C=C1O", "barrier": 320, "reaction_energy": 36, "error": 2, "type": "[1,3] hydrogen shift"}, {"product": "C/C=N/C(C)C=C=O", "barrier": 333, "reaction_energy": 120, "error": 2}, {"product": "C=C(C)/N=C(/C)C=O", "barrier": 365, "reaction_energy": 110, "error": 2}, {"product": "CC1=NC(C)=C(O)C1", "barrier": 404, "reaction_energy": 44, "error": 2, "type": "[1,5] hydrogen shift"}, {"product": "CC(=C=O)N=C(C)C", "barrier": 414, "reaction_energy": 120, "error": 2}, {"product": "CC1=N[C@H]2C[C@]1(O)C2", "barrier": 446, "reaction_energy": 146, "error": 2}]}

{"reactant": "C=C1CCOC1(N)NO", "reactions_kj_mol": [{"product": "C=C(CCO)/C(N)=N/O", "barrier": 163, "reaction_energy": -27, "error": 3}, {"product": "C=C(CCO)C(=N)NO", "barrier": 185, "reaction_energy": 24, "error": 3}, {"product": "C=C(CCO)/C(N)=N\\O", "barrier": 198, "reaction_energy": 2, "error": 3}, {"product": "C[C@@]12CCO[C@]1(N)NO2", "barrier": 261, "reaction_energy": 5, "error": 3}, {"product": "C[C@@]12CCO[C@]1(N)N2O", "barrier": 267, "reaction_energy": 50, "error": 3}, {"product": "C=C1CCOC1(O)NN", "barrier": 317, "reaction_energy": -51, "error": 3}]}